Isomers, calculated energies in kcal/mol (gas phase, no zero-point energy; best shapes found; from a machine-learned potential)

F[C@]1(Cl)[C@@H]2C=NCN1C2  0.0
F[C@]1(Cl)[C@@H]2CN=CN1C2  0.7 ± 0.6
C=NC/C=C\N=C(\F)Cl  1.6 ± 0.6
C=NC/C=C/N=C(\F)Cl  3.6 ± 0.6
C=N/C=C\C(F)(Cl)N=C  9.1 ± 0.6
[C-]#[N+]C(F)(Cl)CCN=C  9.6 ± 0.6
C=NC[C@@H]1C=N[C@@]1(F)Cl  10.3 ± 0.6
C=NCN1C=CC1(F)Cl  24.2 ± 0.6

C=CC(=C)/C(C)=[NH+]\[O-]  0.0
C=C1[C@@H]2C[C@@]1(C)NO2  12.6 ± 0.6
C[C@@]12[C@H]3[C@@H]1ON[C@]32C  18.1 ± 0.6
C[C@]12C[C@@H]3ON1[C@@]32C  25.2 ± 0.6

CC(C)CC(=O)C(=O)CS(C)=O  0.0
CC(C)CC(=O)/C(O)=C\S(C)=O  9.8 ± 0.8
CC(C)CC(=O)/C([O-])=C\[S+](C)O  13.6 ± 0.8
[CH2-][S+](C)OC(=O)C(=O)CC(C)C  17.3 ± 0.8
CC(C)CC1(O)O[S+](C)C=C1[O-]  20.5 ± 0.9
[CH2-][S+]1CC(=O)C(O)(CC(C)C)O1  24.2 ± 0.9

O=C1CC(=O)C(O)(CC(F)(F)F)N1  0.0
NC(=O)/C=C(\O)C(=O)CC(F)(F)F  1.7 ± 0.9
NC(=O)CC(=O)C(=O)CC(F)(F)F  5.9 ± 0.9
N=C1CC(=O)C(O)(CC(F)(F)F)O1  18.3 ± 0.9
N=C(O)CC(=O)C(=O)CC(F)(F)F  19.8 ± 0.9

NCC1(O)NCCC1=O  0.0
N/C=C(/O)C(=O)CCN  7.0 ± 0.6
NCCC(=O)C(=O)CN  7.3 ± 0.6
NC/C=C(\O)C(=O)CN  9.5 ± 0.6
NCC/C(O)=C(\[O-])C=[NH2+]  35.7 ± 0.6

O=C(Br)C=S  0.0
OC(Br)=C=S  23.9 ± 0.3
OC#CSBr  34.5 ± 0.3
[O-]C(Br)=C=[SH+]  36.7 ± 0.4
OSC#CBr  45.0 ± 0.4
[OH+]=C=C([S-])Br  49.6 ± 0.3

CC(=O)CCC1(O)OC(C)=CC1=O  0.0
CC(=O)CCC(=O)C(=O)CC(C)=O  5.7 ± 0.5
CC(=O)CC1(O)OC(C)=CCC1=O  5.8 ± 0.5
CC(=O)CC(=O)C1(O)CC=C(C)O1  10.2 ± 0.5
CC(=O)C/C=C1/OC1(O)CC(C)=O  40.5 ± 0.5

C=C(C)CC(=O)C(=O)Cc1ccncc1  0.0
C/C=C/CC(=O)C(=O)Cc1ccncc1  1.7 ± 1.1
C=CCCC(=O)C(=O)Cc1ccncc1  3.3 ± 1.1
O=C(Cc1ccncc1)C(=O)CC1CC1  10.0 ± 1.1

C[C@@H]1CC[Si@@]1(C)N  0.0
CCCC[Si](C)=N  25.3 ± 0.5
CCC(C)[Si](C)=N  26.8 ± 0.5

CS/C=C1\OC(O)CC1=O  0.0
CSCC1(O)OC=CC1=O  0.7 ± 0.7
CSCC(=O)C(=O)CC=O  2.7 ± 0.7
CSCC(=O)C(=O)/C=C/O  5.3 ± 0.7
CS/C=C(\O)C(=O)CC=O  5.9 ± 0.7
CSCC(=O)/C(O)=C\C=O  7.2 ± 0.7